Addition, calculated (electronic energies, gas phase; relative to separate molecules; closed-shell steps only)

reaction energy, barrier in kJ/mol
CP1CCC1=O.O=C(Cl)/N=C/Cl | CP1CC(O/C(Cl)=N\CCl)C1=O | 9 ± 4 | 263 ± 4
CSC(O)NO.O=C1CC=C1Cl | CS[C@@H](NO)O[C@]1(Cl)CCC1=O | -77 ± 4 | 252 ± 4
C/C=C/NCC.SC1CCNO1 | CCNC[C@@H](C)N1CC[C@@H](S)O1 | -56 ± 4 | 258 ± 4
CC(F)SC#N.OCCCCS | CC(F)SC(=N)SCCCCO | -61 ± 4 | 211 ± 4
C[SiH2]C#CF.O/C=C(/S)CO | C[SiH2]/C=C(\F)C(S)(C=O)CO | -218 ± 3 | 99 ± 3
NC1NN=CO1.NPSC1CN1 | NPS[C@@H]1CN1[C@H]1NN[C@@H](N)O1 | -39 ± 4 | 203 ± 4
CC(=O)OS.O=CCN1CO1 | C=C(OS)OC(O)CN1CO1 | 65 ± 3 | 178 ± 3
CC(P)=C=O.NC(N)CC=S | CC(=P)C(=O)C(S)CC(N)N | -112 ± 3 | 91 ± 3
C=CC1=CCN1.O=C=CC=S | O=C(C=C=S)CCC1=CCN1 | -98 ± 3 | 96 ± 3
C/C(O)=C(\N)F.C=C=COCCl | C=C(O)C(N)(F)C/C=C\OCCl | -191 ± 4 | 124 ± 4
C/C(O)=C(\N)F.C=C=COCCl | C=CC(OCCl)O/C(C)=C(/N)F | -136 ± 4 | 181 ± 4
COC(F)=C=S.N[C@@]12N[C@@H]1CO2 | CO/C(F)=C\SN1[C@@H]2CO[C@@]21N | -113 ± 4 | 136 ± 4
CC1(C=S)CN1.FC1=C(F)ON1 | C[C@@]1([C@@H](S)[C@]2(F)ON=C2F)CN1 | -196 ± 4 | 35 ± 4
CC1(C)CC1=O.S=NC1=C2CC21 | CC1(C)C[C@@]1([O-])[C@@]12C[C@@H]1C2=[N+]=S | -83 ± 9 | -11 ± 9
C=C(N)CSC.Cc1cc(S)co1 | CSC[C@@H](N)C[C@@H]1OC(C)=CC1=S | -87 ± 4 | 138 ± 4
CN=C=NC#N.Cc1non(O)[nH]o1 | C/N=C(\Cc1non(O)[nH]o1)N=C=N | -39 ± 4 | 319 ± 4
CP1CCC1=O.O=C(Cl)/N=C/Cl | CP1CC=C1OC(O)(Cl)/N=C/Cl | 24 ± 4 | 174 ± 4
C/C=N\C(=O)F.N[Si@@H]1[C@@H]2C[C@@H]21 | C[C@@H](/N=C(\O)F)[Si@@]1(N)[C@@H]2C[C@@H]21 | -45 ± 3 | 154 ± 3
C=C(C#N)CO.CC(N)(Br)N=O | C[C@](Br)(N=O)N[C@](C)(C#N)CO | -66 ± 4 | 255 ± 4
CCSC(N)=S.O=C1COPO1 | CCSC(N)(S)P1OCC(=O)O1 | -20 ± 4 | 233 ± 4
C=C=C(F)C=N.CC(F)CCCl | C=C(/C(F)=C\N)[C@@H](CCl)[C@H](C)F | -144 ± 4 | 198 ± 4
C=C(F)CN.S=C1CSCO1 | CC(F)(CN)SC1=CSCO1 | -60 ± 3 | 130 ± 3
O=C(Cl)c1nnco1.O=C1CC=CP1 | O=C1C[C@@H]([C@@](O)(Cl)c2nnco2)C=P1 | -71 ± 4 | 114 ± 4
C/C(O)=C/ON.OC1=C(F)NN1F | C[C@@](O)(CON)[C@]1(F)NN(F)C1=O | -222 ± 4 | 79 ± 4
C/N=C(\C)N.C=CC1=NON1C | C=NC(C)(N)CCC1=NON1C | -64 ± 4 | 154 ± 4